Easiest reactions found, calculated (gas phase, electronic energies; reactants and products apart; closed-shell steps only; machine-learned potential)

From N=C(N)CF.NC(F)CS

| product | barrier (kcal/mol) | reaction energy (kcal/mol) | kind |
|---|---|---|---|
| NC(N)(CF)NC(F)CS | 41.7 ± 0.7 | -6.4 ± 0.7 | addition |
| N.N=C(CF)NC(F)CS | 57.7 ± 0.7 | +1.4 ± 0.7 |  |


From C=C=C/C=C/N.CSPCN

| product | barrier (kcal/mol) | reaction energy (kcal/mol) | kind |
|---|---|---|---|
| C=C/C=C\C(N)P(CN)SC | 18.2 ± 0.8 | -36.3 ± 0.8 | addition |
| C=C([CH-]/C=C/N)[NH2+]CPSC | 31.4 ± 0.8 | +20.9 ± 0.9 | addition |
| C=C/C=C/C(N)NCPSC | 61.2 ± 0.8 | -28.9 ± 0.8 | addition |
| C=C=CC(CN)NCPSC | 61.3 ± 0.8 | -10.2 ± 0.8 | addition |


From CC[C@H]1C[C@@H]1CN

| product | barrier (kcal/mol) | reaction energy (kcal/mol) | kind |
|---|---|---|---|
| CCC/C=C/CN | 73.5 ± 2.1 | -5.4 ± 0.5 |  |
| CCC1C[C-]1C[NH3+] | 74.8 ± 0.5 | +73.2 ± 0.5 | [1,3] hydrogen shift |